Lowest calculated barriers found (gas phase, no zero-point energy; products apart; machine-learned potential)

product, barrier, reaction energy (kcal/mol)

Reactions of COC(=O)CC(=O)CC(=O)OO
COC1(O)CC(=O)C=C(OO)O1	36.6 ± 0.5	27.1 ± 0.5
COC1=CC(=O)CC(O)(OO)O1	44.9 ± 0.5	19.8 ± 0.5
COC(=O)CC(=O)CC1(O)OO1	53.5 ± 0.5	16.0 ± 0.5
CO/C(O)=C/C(=O)CC(=O)OO	65.8 ± 0.5	16.9 ± 0.5
COC(=O)C/C(O)=C/C(=O)OO	68.7 ± 0.6	-1.2 ± 0.5

---

Reactions of CC(=O)CB(O)O
C=C(C)OB(O)O	33.1 ± 0.5	-8.4 ± 0.5
CC1(O)CB(O)O1	60.7 ± 0.5	21.6 ± 0.5
C/C(O)=C/B(O)O	62.8 ± 0.5	5.8 ± 0.5
C=C(O)CB(O)O	71.5 ± 0.6	16.2 ± 0.5
CC(C)=O.O=BO	73.2 ± 0.5	30.5 ± 0.5
C=C=O.CB(O)O	74.5 ± 0.5	33.9 ± 0.5
C.C=C=O.O=BO	83.0 ± 0.5	56.2 ± 0.5

---

Reactions of CCCC(=O)CN=[N+]=[N-]
CCCC(=O)C=N.N#N	40.5 ± 2.1	-51.7 ± 0.6
CCCC(=O)/C=N\N=N	63.4 ± 0.6	16.7 ± 0.6
C=N/N=N\C(=O)CCC	64.7 ± 0.6	14.7 ± 0.6
CCCC12CN=NN1O2	67.2 ± 0.6	45.5 ± 0.6

---

Reactions of C#CCC(=O)CNC(C)=O
C#CCC1(O)CN=C(C)O1	47.1 ± 0.7	5.3 ± 0.7
C=C1CC(=O)CN1C(C)=O	60.3 ± 0.7	-25.1 ± 0.7
CC(=O)NCc1ccco1	62.6 ± 0.7	-28.3 ± 0.7
CC(=O)NCC1C=C=CO1	68.1 ± 0.7	41.7 ± 0.7
C#CCC(=O)CNC(=C)O	68.9 ± 0.7	25.1 ± 0.7